Computed reactions and their energies (gas phase, no zero-point energy; products apart; closed-shell steps only)

reactant: c1ccc(OC2CS2)cc1
product: O=C1C=CC=CC1CC=S
reaction energy: 12.2 ± 0.7 kcal/mol

reactant: c1ccc(OC2CS2)cc1
product: S/C=C/Oc1ccccc1
reaction energy: 3.0 ± 0.7 kcal/mol

reactant: c1ccc(OC2CS2)cc1
product: C=C(S)Oc1ccccc1
reaction energy: 2.4 ± 0.7 kcal/mol

reactant: c1ccc(OC2CS2)cc1
product: C1=CS1.Oc1ccccc1
reaction energy: 49.4 ± 0.7 kcal/mol

reactant: c1ccc(OC2CS2)cc1
product: C1=C[C@@H]2C(=CC1)O[C@@H]1S[C@@H]12
reaction energy: 16.4 ± 0.7 kcal/mol

reactant: O=C(O)C1CS1
product: C=[S+]/C=C(\[O-])O
reaction energy: 27.3 ± 0.5 kcal/mol

reactant: O=C(O)C1CS1
product: O=C=O.[CH-]1C[SH+]1
reaction energy: 57.2 ± 0.4 kcal/mol

reactant: O=C(O)C1CS1
product: C=C(S)C(=O)O
reaction energy: 0.4 ± 0.4 kcal/mol

reactant: O=C(O)C1CS1
product: OC(O)=C1CS1
reaction energy: 35.4 ± 0.4 kcal/mol

reactant: FC(F)(F)c1ccc(C2CS2)cc1
product: FC(F)(F)c1ccc(/C=C/S)cc1
reaction energy: 0.8 ± 0.9 kcal/mol

reactant: FC(F)(F)c1ccc(C2CS2)cc1
product: C=C(S)c1ccc(C(F)(F)F)cc1
reaction energy: 1.1 ± 0.9 kcal/mol

reactant: FC(F)(F)c1ccc(C2CS2)cc1
product: FC(F)(F)[C@H]1C=C[C@@]2(C=C1)[C@@H]1S[C@@H]12
reaction energy: 56.6 ± 0.9 kcal/mol

reactant: COC1CS1
product: CO/C=C/S
reaction energy: 3.1 ± 0.3 kcal/mol

reactant: COC1CS1
product: COCC=S
reaction energy: 5.7 ± 0.3 kcal/mol

reactant: COC1CS1
product: C/[O+]=C/C[S-]
reaction energy: 48.9 ± 2.0 kcal/mol

reactant: COC1CS1
product: C=C(S)OC
reaction energy: 0.9 ± 0.3 kcal/mol

reactant: N#Cc1ccc(C2CS2)cc1
product: N#Cc1ccc(/C=C/S)cc1
reaction energy: 0.6 ± 0.8 kcal/mol

reactant: N#Cc1ccc(C2CS2)cc1
product: C=C(S)c1ccc(C#N)cc1
reaction energy: 1.2 ± 0.8 kcal/mol

reactant: N#Cc1ccc(C2CS2)cc1
product: N#CC1=CC/C(=C\C=S)C=C1
reaction energy: 26.4 ± 0.8 kcal/mol

reactant: FC1CS1
product: F/C=C/S
reaction energy: 2.4 ± 0.3 kcal/mol

reactant: FC1CS1
product: F/C=C\S
reaction energy: 0.7 ± 0.3 kcal/mol

reactant: FC1CS1
product: C=C(F)S
reaction energy: 1.8 ± 0.3 kcal/mol

reactant: FC1CS1
product: FCC=S
reaction energy: 2.6 ± 0.3 kcal/mol

reactant: FC1CS1
product: C1=CS1.F
reaction energy: 44.3 ± 0.3 kcal/mol

reactant: FC1CS1
product: C=CSF
reaction energy: 12.8 ± 0.3 kcal/mol